Calculated reactions, lowest barriers found (electronic energies, gas phase)

# CCC1=C(C=S)C1
1. CCC1=CC/1=C\S; Ea = 49 ± 1 kcal/mol, ΔE = 6 ± 1 kcal/mol  ([1,5] hydrogen shift)
2. S/C=C1/CC12CC2; Ea = 56 ± 1 kcal/mol, ΔE = 7 ± 1 kcal/mol
3. C=C(C=S)/C=C/C; Ea = 57 ± 1 kcal/mol, ΔE = -29 ± 1 kcal/mol
4. C=C1C/C1=C/SC; Ea = 68 ± 1 kcal/mol, ΔE = 1 ± 1 kcal/mol  ([1,5] shift of a group)
5. C1=C2CC2CCS1; Ea = 69 ± 2 kcal/mol, ΔE = -19 ± 1 kcal/mol